[4+2] cycloaddition: 10 computed examples (electronic energies, gas phase; relative to separate molecules)

(barrier, reaction energy; kJ/mol)
- C#C/C=C/S.C1=C2SSNB12 → S[C@H]1C=C=C[C@]23SSNB2[C@H]13: 79 ± 4, -115 ± 3
- O=c1cccco1.OCC#CCl → O=C1O[C@H]2C=C[C@@H]1C(CO)=C2Cl: 88 ± 4, -189 ± 4
- O=c1cccco1.OCC#CCl → O=C1O[C@H]2C=C[C@@H]1C(Cl)=C2CO: 98 ± 4, -189 ± 4
- C#CC1=CC1F.C=NSCCl → F[C@H]1C2=C=CCN(SCCl)[C@@H]21: 114 ± 3, -55 ± 3
- C=C/C=C\F.C=C1NC1=C=O → C=C[C@H]1C(=O)C2=C(C[C@H]1F)N2: 120 ± 9, -85 ± 3
- C=C/C=C\F.C=C1NC1=C=O → O=C=C1N[C@]12CC=C[C@H](F)C2: 120 ± 3, -236 ± 3
- C=C(O)C=C=O.O=C1PC1F → O=C1C=C(O)CO[C@]12P[C@H]2F: 123 ± 3, -191 ± 3
- C/N=C(/F)SCl.OC1=CN=NC1 → CN1[C@](F)(SCl)N2C[C@@]1(O)C=N2: 126 ± 4, -21 ± 4
- C=CO.Cc1ccc(CO[N+](=O)[O-])cc1 → C[C@@]12C=C[C@@](CO[N+](=O)[O-])(C=C1)C[C@H]2O: 165 ± 5, 9 ± 5
- C=C1C=CC1=O.C=C1CC1(C)Cl → C=C1C2=C[C@H]1[C@]1(CO2)C[C@@]1(C)Cl: 209 ± 4, 118 ± 4